Isomers, calculated energies in kJ/mol (gas phase, no zero-point energy; best shapes found; from a machine-learned potential, ±2 kJ/mol)

| isomer | energy |
|---|---|
| CB1CC=CCN1C | 0 |
| C[BH-]1CC=CC=[N+]1C | 107 |
| C[B-]1=CC=CC[NH+]1C | 148 |